Isomers by computed energy, kcal/mol (electronic energies, gas phase; best shapes found; ±0.7 kcal/mol)

| isomer | energy |
|---|---|
| CC1=COCPO1 | 0.0 |
| C=POC(C)C=O | 0.5 |
| C=PO/C(C)=C\O | 3.9 |
| C/C(O)=C/OC=P | 21.4 |

| isomer | energy |
|---|---|
| C[C@@H]1CCN(P)[C@H]1N | 0.0 |
| CCCCN(P)C=N | 5.8 |
| CC(C=N)CCNP | 12.0 |
| C=C[C@@H](C)[C@H](N)NP | 13.9 |
| CC[C@@H](C)[C@H](N)N=P | 14.0 |
| CC(/C=N/P)CCN | 14.7 |
| C[C-]1CC[NH+](P)C1N | 71.6 |

| isomer | energy |
|---|---|
| C[C@@H](C=S)[C@@H]1CNC[C@H]1O | 0.0 |
| C/C(=C/S)[C@@H]1CNC[C@H]1O | 0.5 |
| CC(C=S)CCNCC=O | 7.0 |
| CNC[C@H](C=O)[C@@H](C)C=S | 8.0 |
| CC1[CH-][SH+]OC2CNCC12 | 42.2 |

| isomer | energy |
|---|---|
| CC(C)C(C)C1=C(Cl)CS1 | 0.0 |
| C=C(Cl)C(=S)C(C)C(C)C | 2.1 |
| CC(=C=C(Cl)CS)C(C)C | 14.7 |

| isomer | energy |
|---|---|
| CC1=C(C)C(C=O)=C(N)C1 | 0.0 |
| CC1=C(C)/C(=C/O)C(=N)C1 | 3.0 |
| CC(C)=C(C)/C(C#N)=C/O | 17.2 |

| isomer | energy |
|---|---|
| CCN(C)C(=O)OC[SiH2]NC | 0.0 |
| CNCCC(=O)OC[SiH2]NC | 10.9 |
| CN[SiH2]COC1(O)CCN1C | 37.0 |